Calculated reactions, lowest barriers found (gas phase, no zero-point energy; reactants and products apart; ±0.03 eV)

reactant: C=[O+][O-].O=C=NCF
product: FC/N=C1/OCOO1
reaction energy: -1.73 eV
barrier: 0.10 eV

reactant: C=[O+][O-].O=C=NCF
product: O=C1OOCN1CF
reaction energy: -2.74 eV
barrier: 0.10 eV

reactant: C=[O+][O-].O=C=NCF
product: O=C1COON1CF
reaction energy: -0.94 eV
barrier: 1.11 eV

---

reactant: C[Si](C)(C)CN=C=O.O=CO
product: C[Si](C)(C)C/N=C(\O)OC=O
reaction energy: +0.16 eV
barrier: 0.86 eV

reactant: C[Si](C)(C)CN=C=O.O=CO
product: CN=C=O.C[Si](C)(C)OC=O
reaction energy: -1.17 eV
barrier: 1.94 eV

reactant: C[Si](C)(C)CN=C=O.O=CO
product: C[Si](C)(C)/C=N/C(=O)OCO
reaction energy: +0.29 eV
barrier: 2.20 eV

reactant: C[Si](C)(C)CN=C=O.O=CO
product: C[Si](C)(C)O.O=C=NCC=O
reaction energy: -0.74 eV
barrier: 3.01 eV

reactant: C[Si](C)(C)CN=C=O.O=CO
product: C[Si](C)(C)C(N=C=O)C(O)O
reaction energy: -0.21 eV
barrier: 3.22 eV